Calculated relative energies of isomers, kcal/mol (gas phase, electronic energies; best shapes found; machine-learned potential, ±0.4 kcal/mol)

CN1BC(=C=O)C1  0.0
CN1[BH2-]C(C#[O+])=C1  15.0
BC(=C=O)CN=C  23.9

CCC1CP1ON  0.0
CC/C=C/PON  2.9
CC/C=C/P[NH2+][O-]  30.4

CC(=S)CNCN(C)C  0.0
CC(=S)CN(C)N(C)C  19.8
C=C(S)CN(C)N(C)C  23.0

C[C@@]1(O)C[C@@H]2CC=C[C@H]1C2  0.0
CC(=O)CC1CC=CCC1  1.1
C[C@@]1(O)C[C@@H]2C=C[C@H]1CC2  1.4
CC/C=C\C/C=C/C(C)=O  21.4
C=CCC(C=C)CC(C)=O  24.9
CC(=O)C[C@]12CC[C@H]1CC2  31.3

CO[C@@H]1[C@H](C)[C@]1(Br)N=[PH2]N  0.0
CO[C@@H]1[C@H](C)[C@]1(Br)N(N)P  25.5
CO[C@@H]1[C@H](C)[C@]1(Br)N([NH3+])[PH-]  62.4

O=C1C[C@@H]2CCCC[C@@H]2O1  0.0
O=C1C[C@@H]2CCC[C@@H](C2)O1  2.7
O=C(O)CC1C=CCCC1  8.8
CC/C=C\C=C\CC(=O)O  26.7
C=CCCC/C=C/C(=O)O  29.7